Calculated relative energies of isomers, eV (gas phase, electronic energies; best shapes found)

isomer,energy
CC1CCCCOC1=O,0.00
C=CCCC(C)C(=O)O,0.21 ± 0.02
CC[C@]1(C)C(=O)O[C@H]1C,0.29 ± 0.02
C=COC(=O)C(C)CC,0.55 ± 0.02

isomer,energy
CCOC(=O)C(CC)=C(C)C,0.00
C=C(C)/C(CC)=C(\O)OCC,1.10 ± 0.02
CCOC1=C(CC)C(C)(C)O1,1.50 ± 0.02

isomer,energy
O=C(O)[C@@H](Br)[C@@H]1CC(=S)S1,0.00
O=C1S[C@@H](CC(O)=S)[C@@H]1Br,0.18 ± 0.03
O=C1OC(=S)C[C@H](S)[C@@H]1Br,0.22 ± 0.03
O=C1OC(S)=C[C@H](S)[C@@H]1Br,0.53 ± 0.03
C=C1OC(=O)C(Br)CSS1,0.56 ± 0.03
O=C1O[C@@]2(S)C[C@H](S2)[C@@H]1Br,0.60 ± 0.03
O=C(O)[C@@H](Br)[C@@H](S)C=C=S,0.83 ± 0.03
OC1=C(Br)C(S)CC(=S)O1,0.84 ± 0.03
O[C@]12OC(=S)C[C@H](S1)[C@@H]2Br,0.92 ± 0.03
O=C=C(Br)C(S)CC(O)=S,1.21 ± 0.03
O/C(=C\Br)OC(=S)CC=S,1.77 ± 0.03

isomer,energy
O=C(F)C(=O)C(F)Cl,0.00
O=C(F)/C(O)=C(\F)Cl,0.10 ± 0.02
O=C(F)[C@]1(Cl)O[C@@H]1F,0.68 ± 0.02

isomer,energy
CCC([SiH2]O)C(C)=N,0.00
CC/C([SiH2]O)=C(/C)N,0.00
CCC([SiH2][O-])C(C)=[NH2+],1.12 ± 0.02
[CH2-]/C([NH3+])=C(/CC)[SiH2]O,2.58 ± 0.02

isomer,energy
CCC1(NC)CC(=O)N(C)N1,0.00
CC/C(=N/C)NN(C)C(C)=O,0.29 ± 0.03
CC/C(CC(=O)N(C)N)=N/C,0.50 ± 0.03
CCC1(NNC)CC(=O)N1C,0.66 ± 0.03
CCC1(NC)C=C(O)N(C)N1,1.10 ± 0.03
C=C(O)N(C)N/C(=C\C)NC,1.64 ± 0.03